Isomers by computed energy, kJ/mol (gas phase, no zero-point energy; best shapes found; ±2 kJ/mol)

O=C1CC(F)OCN1  0
O=CCC(=O)NCF  19
OC1=NCOC(F)C1  27
CC(F)OCN=C=O  36
O=C(/C=C/F)NCO  56
C=NC(=O)CC(O)F  64
N=COC(F)CC=O  97
NCOC(F)C=C=O  136

---

C/[N+]([S-])=C1/C=COCC1  0
C=[NH+]C1=C([S-])COCC1  1
C/N=C1\CCOCC1=S  3
CN1SC2=C1CCOC2  70
C=CC1=C(CO)SN1C  86

---

C/C=C1\C=CCCN1C  0
CCC1=CC=CCN1C  1
C=NC(/C=C\CC)=C/C  69
C/C=C1\[CH-]C=CC[NH+]1C  179
C[C@@H]1C2=C[C@H]1CCN2C  266

---

C/C=C(/C)SC=S  0
CC(=S)C(C)C=S  6
C=C[C@@]1(C)S[C@H]1S  19
C=C[C-](C)[S+]1CS1  128